Calculated reaction energies (electronic energies, gas phase; reactants and products apart; ±0.8 kcal/mol)

**FB(F)F.FC(F)CN=C=S**

| product | reaction energy (kcal/mol) |
|---|---|
| FB(F)N(CC(F)F)C(F)=S | 8 |
| FB(F)S/C(F)=N/CC(F)F | 26 |
| FC(F)C1C(S)=[N+]1[B-](F)(F)F | 25 |


**CP(C)CN=C=S.FB(F)F**

| product | reaction energy (kcal/mol) |
|---|---|
| C[P+]1(C)CN=C1S[B-](F)(F)F | 7 |
| CP1CC(S)=[N+]([B-](F)(F)F)C1 | -26 |


**CN=C=S.FB(F)F**

| product | reaction energy (kcal/mol) |
|---|---|
| C/N=C(\F)SB(F)F | 27 |


**CC#CCN=C=S.FB(F)F**

| product | reaction energy (kcal/mol) |
|---|---|
| CC#CCF.F[B-](F)=NC#[S+] | 18 |
| CC#CC1C(=S)[NH+]1[B-](F)(F)F | 19 |